Calculated barriers (electronic energies, gas phase; relative to separate molecules; closed-shell steps only; machine-learned potential, ±0.7 kcal/mol)

Reactions of CCC(/N=N/F)=C(C)C
→ C.C=C(C)C(=C)/N=N/F: Ea = 86 kcal/mol
Reactions of CCCBO.CSPSC
→ CCCB(O)CSPSC.[H][H]: Ea = 47 kcal/mol
→ CCC.CSPSCBO: Ea = 57 kcal/mol
→ CCCBOP(SC)SC.[H][H]: Ea = 66 kcal/mol